Ring closure (ring of 6), calculated (gas phase, no zero-point energy; from a machine-learned potential, ±3 kJ/mol)

(reaction energy, barrier; kJ/mol)
- C=C/C(C)=C(F)\C=C(\C)CC → CCC1(C)C=C(F)C(C)=CC1: -72, 140
- C/C=C\C([SiH3])=N/C#CPN → CC1C=C([SiH3])N=C=C1PN: +7, 137
- C#C/C(Cl)=C(/F)C(=C)CC → CCC1=C(F)C(Cl)=C=CC1: +26, 142
- C=C/C(=C/C=N)N=C → C=CC1=NCNC=C1: -72, 123
- C=C/C=C(\C=C\C)C(C)N → C[C@H]1C=C([C@H](C)N)C=CC1: -78, 135
- O=[N+]([O-])/C=C/C#[N+]CO → O=[N+]([O-])C1C=C=NC[OH+]1: +199, 222